Lowest calculated barriers found (electronic energies, gas phase; products apart; ±0.6 kcal/mol)

reactant: CO[C@H]1CC(=S)[C@@H]1CN
product: C=C=S.CO/C=C/CN
barrier: 43 kcal/mol
reaction energy: 26 kcal/mol

reactant: CO[C@H]1CC(=S)[C@@H]1CN
product: COC1CC([S-])=C1C[NH3+]
barrier: 47 kcal/mol
reaction energy: 17 kcal/mol

reactant: CO[C@H]1CC(=S)[C@@H]1CN
product: COC(/C=C/N)CC=S
barrier: 48 kcal/mol
reaction energy: -2 kcal/mol

reactant: CO[C@H]1CC(=S)[C@@H]1CN
product: CO[C@@H](C)[C@H]1CNC1=S
barrier: 78 kcal/mol
reaction energy: -13 kcal/mol